Easiest reactions found, calculated (gas phase, no zero-point energy; reactants and products apart; closed-shell steps only; machine-learned potential)

**CO[C@@]12NCC[C@@H]1COO2**
  COC1=NCCC1COO   activation energy 45 ± 1 kcal/mol; ΔE = +3 ± 1 kcal/mol
  C1CC2COOC2=N1.CO   activation energy 62 ± 1 kcal/mol; ΔE = +21 ± 1 kcal/mol  (loss of methanol)
  C1CC2=C(N1)OOC2.CO   activation energy 67 ± 1 kcal/mol; ΔE = +37 ± 1 kcal/mol  (loss of methanol)

**NCOC(N)=S.O=CC(O)(O)S**
  N=C(OCN)SC(O)C(O)(O)S   activation energy 28 ± 1 kcal/mol; ΔE = 0 ± 1 kcal/mol  (addition)

**NC1CCC[S+]1[C-]1O[C-]=[N+]1Cl**
  NC1CCCS1.[C-]#[N+]Cl.[C-]#[O+]   activation energy 17 ± 1 kcal/mol; ΔE = -65 ± 1 kcal/mol

**C/C=C(\F)CB(S)CO**
  C=C=CC.OCB(F)S   activation energy 37 ± 1 kcal/mol; ΔE = 0 ± 1 kcal/mol
  CC[C@@]1(F)CB(S)[C@@H]1O   activation energy 60 ± 2 kcal/mol; ΔE = +4 ± 1 kcal/mol
  C[C@@H]1SB(CO)C[C@H]1F   activation energy 64 ± 1 kcal/mol; ΔE = -17 ± 1 kcal/mol
  C[C@H]1[C@H](F)CB(S)[C@@H]1O   activation energy 64 ± 1 kcal/mol; ΔE = -14 ± 1 kcal/mol
  C[C@@H]1OCB(S)C[C@H]1F   activation energy 72 ± 1 kcal/mol; ΔE = -12 ± 1 kcal/mol
  C/C=C(\F)CBS.C=O   activation energy 89 ± 1 kcal/mol; ΔE = +24 ± 1 kcal/mol  (loss of formaldehyde)